Lowest calculated barriers found (gas phase, no zero-point energy; reactants and products apart; closed-shell steps only)

Reactions of CO/C=C/CO.OCN=C=S
1. COCC(CO)C(=S)/N=C/O; Ea = 34 ± 1 kcal/mol, reaction energy -21 ± 1 kcal/mol  (addition)
2. COC(CCO)C(=S)/N=C/O; Ea = 43 ± 1 kcal/mol, reaction energy -20 ± 1 kcal/mol  (addition)
3. CO/C=C/CO/C(S)=N\CO; Ea = 43 ± 1 kcal/mol, reaction energy 0 ± 1 kcal/mol  (addition)
4. COC(/C=C/O)N(C=S)CO; Ea = 44 ± 1 kcal/mol, reaction energy -18 ± 1 kcal/mol  (addition)
5. COCC(CO)OCN=C=S; Ea = 63 ± 1 kcal/mol, reaction energy -12 ± 1 kcal/mol  (addition)

---

Reactions of N#CCC(=O)/C=C\C(O)[N+](=O)[O-]
1. N#CCC(=O)/C=C\C=O.O=NO; Ea = 23 ± 1 kcal/mol, reaction energy +10 ± 1 kcal/mol
2. N#CCC(=O)C(/C=C/O)ON=O; Ea = 33 ± 1 kcal/mol, reaction energy +2 ± 1 kcal/mol  ([2,3] sigmatropic shift)
3. N#CC/C(O)=C/C(C=O)ON=O; Ea = 34 ± 1 kcal/mol, reaction energy +2 ± 1 kcal/mol
4. N#CCC(=O)/C=C\C(O)ON=O; Ea = 51 ± 1 kcal/mol, reaction energy -2 ± 1 kcal/mol  ([1,2] shift of a group)

---

Reactions of CCC1=C(C)CC1=S
1. C=C(C)C(=C=S)CC; Ea = 32 ± 1 kcal/mol, reaction energy +3 ± 1 kcal/mol  (ring opening)
2. C/C=C1/[C@]2(C)C[C@]12S; Ea = 60 ± 1 kcal/mol, reaction energy +36 ± 1 kcal/mol
3. CC[C@@]12C[C@@H]1CC2=S; Ea = 65 ± 2 kcal/mol, reaction energy +11 ± 1 kcal/mol
4. C.C=C1CC(=S)C1=C; Ea = 85 ± 2 kcal/mol, reaction energy +27 ± 1 kcal/mol  (loss of methane)

---

Reactions of C=C(/C=C1\C=CC=[S+]1)COC
1. C=[O+]CC(=C)Cc1cccs1; Ea = 26 ± 1 kcal/mol, reaction energy +18 ± 1 kcal/mol  ([1,5] hydrogen shift)
2. C=C1COCC1C1=[S+]C=CC1; Ea = 43 ± 1 kcal/mol, reaction energy 0 ± 1 kcal/mol

---

Reactions of C=CCC(F)N=C
1. C=CCC/N=C\F; Ea = 30 ± 1 kcal/mol, reaction energy -3 ± 1 kcal/mol  ([3,3] sigmatropic shift)
2. C[C@@H]1C=N[C@@H](F)C1; Ea = 63 ± 1 kcal/mol, reaction energy -21 ± 1 kcal/mol
3. C/N=C\F.C=C=C; Ea = 68 ± 1 kcal/mol, reaction energy +33 ± 1 kcal/mol
4. F/C=N\CC1CC1; Ea = 68 ± 1 kcal/mol, reaction energy +3 ± 1 kcal/mol
5. FC1=NCCCC1; Ea = 72 ± 1 kcal/mol, reaction energy -28 ± 1 kcal/mol

---

Reactions of C=C(C)C(=C=NC)SC
1. C/N=C1/CC(C)=C1SC; Ea = 33 ± 1 kcal/mol, reaction energy -3 ± 1 kcal/mol  (ring closure (ring of 4))
2. CC/C(C)=C(\C#N)SC; Ea = 51 ± 2 kcal/mol, reaction energy -30 ± 1 kcal/mol  ([1,5] shift of a group)
3. C=S.CN=C=C=C(C)C; Ea = 56 ± 1 kcal/mol, reaction energy +41 ± 1 kcal/mol

---

Reactions of CC(O)CN(C)C=O
1. C[C@@H]1CN(C)[C@H](O)O1; Ea = 45 ± 1 kcal/mol, reaction energy +10 ± 1 kcal/mol
2. C/C=C/N(C)C=O.O; Ea = 65 ± 1 kcal/mol, reaction energy +11 ± 1 kcal/mol  (loss of water)
3. C=CCN(C)C=O.O; Ea = 70 ± 1 kcal/mol, reaction energy +17 ± 1 kcal/mol  (loss of water)
4. C/C=C\N(C)C=O.O; Ea = 72 ± 1 kcal/mol, reaction energy +15 ± 1 kcal/mol  (loss of water)
5. C/N=C/OCC(C)O; Ea = 75 ± 1 kcal/mol, reaction energy +17 ± 1 kcal/mol  ([1,3] shift of a group)
6. CN1C[C@@H](O)C[C@@H]1O; Ea = 85 ± 1 kcal/mol, reaction energy +12 ± 1 kcal/mol
7. C.CN(C=O)CC=O; Ea = 95 ± 1 kcal/mol, reaction energy +15 ± 1 kcal/mol  (loss of methane)
8. CC=O.CN(C)C=O; Ea = 104 ± 1 kcal/mol, reaction energy +17 ± 1 kcal/mol  (loss of acetaldehyde)

---

Reactions of CC/C(O)=N/C(C)F
1. C/C=N/C(=O)CC.F; Ea = 17 ± 1 kcal/mol, reaction energy +11 ± 1 kcal/mol  (loss of hydrogen fluoride)
2. CCC(=O)/N=C(\C)F.[H][H]; Ea = 56 ± 1 kcal/mol, reaction energy +24 ± 1 kcal/mol  (loss of hydrogen)
3. C.CCC(=O)/N=C/F; Ea = 63 ± 1 kcal/mol, reaction energy +15 ± 1 kcal/mol  (loss of methane)
4. C.CCC(=O)/N=C\F; Ea = 65 ± 1 kcal/mol, reaction energy +15 ± 1 kcal/mol  (loss of methane)
5. C=C/N=C(\O)CC.F; Ea = 65 ± 1 kcal/mol, reaction energy +18 ± 1 kcal/mol  (loss of hydrogen fluoride)
6. C/C=C(\O)NC(C)F; Ea = 71 ± 1 kcal/mol, reaction energy +12 ± 1 kcal/mol  ([1,3] hydrogen shift)

---

Reactions of C=NC1CNCCS1
1. CNC1CNC=CS1; Ea = 59 ± 1 kcal/mol, reaction energy -4 ± 1 kcal/mol
2. C=NCCS/C=[NH+]/[CH2-]; Ea = 66 ± 1 kcal/mol, reaction energy +43 ± 1 kcal/mol
3. C/N=C/CNCC=S; Ea = 67 ± 2 kcal/mol, reaction energy +17 ± 1 kcal/mol
4. [CH2-][N+]1=CSCCNC1; Ea = 76 ± 1 kcal/mol, reaction energy +34 ± 1 kcal/mol  ([1,2] shift of a group)
5. C=NC(=S)CNCC; Ea = 82 ± 2 kcal/mol, reaction energy +11 ± 1 kcal/mol

---

Reactions of CCCSC=N.[SiH3][SiH]1C=C1
1. CCCSC([SiH3])N[SiH]1C=C1; Ea = 26 ± 1 kcal/mol, reaction energy -34 ± 1 kcal/mol
2. CCCSC/[NH+]=C\C=[Si-]\[SiH3]; Ea = 40 ± 1 kcal/mol, reaction energy -17 ± 1 kcal/mol
3. C=N.CCCS[SiH2][SiH]1C=C1; Ea = 55 ± 1 kcal/mol, reaction energy -14 ± 1 kcal/mol

---

Reactions of COC(=O)/C=C/C(O)[SiH3]
1. CO/C(=C/C=C/O)O[SiH3]; Ea = 47 ± 1 kcal/mol, reaction energy -3 ± 1 kcal/mol  ([1,5] shift of a group)
2. COC(=O)/C=C/C[SiH2]O; Ea = 55 ± 1 kcal/mol, reaction energy -46 ± 1 kcal/mol
3. COC1=CCC(O)[SiH2]O1; Ea = 73 ± 1 kcal/mol, reaction energy -18 ± 1 kcal/mol
4. COC(=O)C=C=C[SiH3].O; Ea = 78 ± 1 kcal/mol, reaction energy +17 ± 1 kcal/mol  (loss of water)
5. C=CC(=O)OC.O=C[SiH3]; Ea = 96 ± 1 kcal/mol, reaction energy +23 ± 1 kcal/mol

---

Reactions of CC#CC(C)(COC)OC
1. C=O.CC=C=C(C)COC; Ea = 47 ± 1 kcal/mol, reaction energy +10 ± 1 kcal/mol  (loss of formaldehyde)
2. C=C=C=C(C)COC.CO; Ea = 73 ± 1 kcal/mol, reaction energy +25 ± 1 kcal/mol  (loss of methanol)
3. C#CC.CO/C=C(\C)OC; Ea = 87 ± 1 kcal/mol, reaction energy +23 ± 1 kcal/mol
4. C=O.COC(C)=C=C(C)C; Ea = 91 ± 1 kcal/mol, reaction energy +4 ± 1 kcal/mol  (loss of formaldehyde)